Reactions found by calculation (gas phase, electronic energies; products apart; closed-shell steps only)

reactant: CC(=O)/[CH:1]=C/[NH:2][CH2:3]C=[CH2:4]
product: CC(=O)[CH:1](C=[NH:2])[CH2:4]C=[CH2:3]
bonds: broken N2-C3; formed C1-C4
barrier: 43.2 ± 0.6 kcal/mol
reaction energy: -0.3 ± 0.6 kcal/mol

reactant: C=CC[NH:2]/C=[CH:1]/C(C)=O
product: C=CC/[N:2]=C/[CH2:1]C(C)=O
bonds: broken N2-H3; formed C1-H3
barrier: 61.5 ± 0.6 kcal/mol
reaction energy: +4.2 ± 0.6 kcal/mol

reactant: C=CCN/C=C/C([CH3:1])=[O:2]
product: C=CCN/C=C/C(=[CH2:1])[OH:2]
bonds: broken C1-H3; formed O2-H3
barrier: 64.9 ± 0.6 kcal/mol
reaction energy: +14.9 ± 0.7 kcal/mol

reactant: CC(=O)/[CH:1]=C/[NH:2]C[CH:3]=[CH2:4]
product: CC(=O)[C@@H:1]1C=[N:2]C[C@@H:3]1[CH3:4]
bonds: broken N2-H5; formed C1-C3, C4-H5
barrier: 73.8 ± 0.7 kcal/mol
reaction energy: -15.7 ± 0.6 kcal/mol

reactant: CC(=O)/[CH:1]=[CH:2]/NCC=[CH2:3]
product: CC(=O)[CH2:1][CH:2]1NCC=[CH:3]1
bonds: broken C3-H4; formed C1-H4, C2-C3
barrier: 80.1 ± 0.6 kcal/mol
reaction energy: -8.9 ± 0.6 kcal/mol

reactant: C=C[CH2:2]N/[CH:1]=C/C(C)=[O:3]
product: C=C[C@H:2]1N[C@@H:1]1/C=C(\C)[OH:3]
bonds: broken C2-H4; formed C1-C2, O3-H4
barrier: 102.1 ± 0.6 kcal/mol
reaction energy: +23.0 ± 0.6 kcal/mol

reactant: C(=[CH2:1])[NH:2][CH:3](C=[CH2:4])c1ccccc1
product: C([CH2:1][CH2:4]/C=[CH:3]/c1ccccc1)=[NH:2]
bonds: broken N2-C3; formed C1-C4
barrier: 32.9 ± 0.8 kcal/mol
reaction energy: -11.0 ± 0.8 kcal/mol

reactant: C=CN[CH:1](C=C)c1cc[cH:2]cc1
product: C=CN[C:1](C=C)=C1C=C[CH2:2]C=C1
bonds: broken C1-H3; formed C2-H3
barrier: 94.5 ± 0.8 kcal/mol
reaction energy: +19.6 ± 0.8 kcal/mol

reactant: CC(=O)/[CH:1]=C\[NH:2][CH:3](N)C=[CH2:4]
product: CC(=O)[CH:1](C=[NH:2])[CH2:4]/C=[CH:3]\N
bonds: broken N2-C3; formed C1-C4
barrier: 38.9 ± 0.8 kcal/mol
reaction energy: +3.0 ± 0.7 kcal/mol

reactant: CC(=O)/[CH:1]=C\[NH:2][CH:3](N)C=[CH2:4]
product: CC(=O)[CH:1](C=[NH:2])[CH2:4]/C=[CH:3]/N
bonds: broken N2-C3; formed C1-C4
barrier: 41.0 ± 0.7 kcal/mol
reaction energy: +2.0 ± 0.7 kcal/mol

reactant: FC[CH:3](C=[CH2:4])[NH:2]C=[CH2:1]
product: FC/[CH:3]=C/[CH2:4][CH2:1]C=[NH:2]
bonds: broken N2-C3; formed C1-C4
barrier: 34.0 ± 0.6 kcal/mol
reaction energy: -8.1 ± 0.6 kcal/mol

reactant: FC[CH:3](C=[CH2:4])[NH:2]C=[CH2:1]
product: FC/[CH:3]=C\[CH2:4][CH2:1]C=[NH:2]
bonds: broken N2-C3; formed C1-C4
barrier: 37.0 ± 0.6 kcal/mol
reaction energy: -6.1 ± 0.6 kcal/mol

reactant: C=C[CH:3]([NH:2]C=[CH2:1])[CH2:4]F
product: C([CH3:1])=[NH:2].C=C/[CH:3]=[CH:4]/F
bonds: broken N2-C3, C4-H5; formed C1-H5
barrier: 57.1 ± 0.6 kcal/mol
reaction energy: +12.0 ± 0.6 kcal/mol

reactant: C=CC(CF)[NH:2]C=[CH2:1]
product: C=CC(CF)/[N:2]=C/[CH3:1]
bonds: broken N2-H3; formed C1-H3
barrier: 63.9 ± 0.6 kcal/mol
reaction energy: -5.9 ± 0.6 kcal/mol

reactant: C=[CH:1][NH:2][CH:3](C=[CH2:4])CF
product: C=[C:1]=[NH:2].FC/[CH:3]=C/[CH3:4]
bonds: broken C1-H5, N2-C3; formed C4-H5
barrier: 64.9 ± 0.6 kcal/mol
reaction energy: +19.9 ± 0.6 kcal/mol

reactant: C=CN[CH:1](C=C)[CH2:2][F:3]
product: C=CN[C:1](C=C)=[CH2:2].[FH:3]
bonds: broken C1-H4, C2-F3; formed F3-H4
barrier: 65.1 ± 0.6 kcal/mol
reaction energy: +3.7 ± 0.6 kcal/mol

reactant: C=CC(CN)[NH:1]/C=C\[N+](=O)[O-:2]
product: C=CC(CN)/[N:1]=C/C=[N+](/[O-])[OH:2]
bonds: broken N1-H3; formed O2-H3
barrier: 12.2 ± 0.8 kcal/mol
reaction energy: +11.1 ± 0.8 kcal/mol

reactant: C=CC(C[NH2:4])N/C=[CH:1]\[N+:2](=O)[O-:3]
product: C=CC1C[NH:4][CH:1]=CN1.O=[N:2][OH:3]
bonds: broken C1-N2, N4-H5; formed C1-N4, O3-H5
barrier: 62.1 ± 0.8 kcal/mol
reaction energy: +9.6 ± 0.8 kcal/mol

reactant: C=CC(OC)[NH:1]/C=C\C(C)=[CH2:2]
product: C=CC(OC)/[N:1]=C/C=C(C)[CH3:2]
bonds: broken N1-H3; formed C2-H3
barrier: 28.8 ± 0.8 kcal/mol
reaction energy: -3.0 ± 0.8 kcal/mol

reactant: C=C[CH:3](OC)[NH:2]/[CH:1]=C\C(=C)C
product: C=C(C)C=[CH2:1].C=C[C:3](OC)=[NH:2]
bonds: broken C1-N2, C3-H4; formed C1-H4
barrier: 70.8 ± 0.8 kcal/mol
reaction energy: +3.3 ± 0.8 kcal/mol

reactant: CN(C)[CH:3](C=[CH2:4])N/[CH:2]=[CH:1]/CO
product: CN(C)[C:3]1=C[CH2:4][CH:1](CO)[CH2:2]N1
bonds: broken C3-H5; formed C1-C4, C2-H5
barrier: 65.6 ± 0.8 kcal/mol
reaction energy: -25.5 ± 0.8 kcal/mol

reactant: CN(C)C([NH:2]/C=[CH:1]/CO)[CH:3]=[CH2:4]
product: CN(C)[C@@H]1[N:2]=C[C@H:1](CO)[C@@H:3]1[CH3:4]
bonds: broken N2-H5; formed C1-C3, C4-H5
barrier: 75.7 ± 0.8 kcal/mol
reaction energy: -21.9 ± 0.8 kcal/mol

reactant: C=CC(N/[CH:2]=[CH:1]/C[OH:3])N(C)C
product: C=C[C@H](N[CH2:2][C@@H:1]1C[O:3]1)N(C)C
bonds: broken O3-H4; formed C1-O3, C2-H4
barrier: 82.0 ± 0.8 kcal/mol
reaction energy: +16.9 ± 0.8 kcal/mol

reactant: C=CC(C(F)F)[NH:1]/C=C\C(C)=[O:2]
product: C=CC(C(F)F)/[N:1]=C/C=C(/C)[OH:2]
bonds: broken N1-H3; formed O2-H3
barrier: 9.1 ± 0.8 kcal/mol
reaction energy: +3.6 ± 0.8 kcal/mol

reactant: CC(/C=[CH:1]\NC(C(F)F)[CH:2]=[CH2:3])=[O:4]
product: CC1=C[C@@H:1]2N[C@H](C(F)F)[C@@H:2]([CH2:3]2)[O:4]1
bonds: formed C1-C3, C2-O4
barrier: 54.1 ± 0.8 kcal/mol
reaction energy: -5.6 ± 0.8 kcal/mol

reactant: CC(=O)/[CH:1]=C\[NH:2][CH:3](C=[CH2:4])C(F)F
product: CC(=O)[CH:1](C=[NH:2])[CH2:4]/C=[CH:3]\C(F)F
bonds: broken N2-C3; formed C1-C4
barrier: 54.6 ± 0.9 kcal/mol
reaction energy: +5.0 ± 0.8 kcal/mol

reactant: C=C[CH:3]([NH:2]/C=[CH:1]\C(C)=O)[CH:4](F)F
product: C=C[CH:3]=[C:4](F)F.CC(=O)[CH2:1]C=[NH:2]
bonds: broken N2-C3, C4-H5; formed C1-H5
barrier: 69.8 ± 0.9 kcal/mol
reaction energy: +29.3 ± 0.8 kcal/mol

reactant: C=[CH:4][CH:3](C(F)F)[NH:2]/C=[CH:1]\C(C)=O
product: C=[C:4]=[CH:3]C(F)F.CC(=O)[CH2:1]C=[NH:2]
bonds: broken N2-C3, C4-H5; formed C1-H5
barrier: 78.1 ± 0.8 kcal/mol
reaction energy: +39.5 ± 0.8 kcal/mol

reactant: CC/[CH:1]=C/[NH:2][CH:3](C=[CH2:4])c1cccs1
product: CC[CH:1](C=[NH:2])[CH2:4]/C=[CH:3]/c1cccs1
bonds: broken N2-C3; formed C1-C4
barrier: 38.0 ± 0.9 kcal/mol
reaction energy: -11.2 ± 0.9 kcal/mol

reactant: CC/C=C/[NH:1]C(c1cccs1)[CH:2]=[CH2:3]
product: CC/C=C/[N:1]1C(c2cccs2)[CH2:2][CH2:3]1
bonds: broken N1-H4; formed N1-C3, C2-H4
barrier: 76.2 ± 2.2 kcal/mol
reaction energy: +3.0 ± 0.9 kcal/mol

reactant: C#C[CH2:3]C(N/C=C\S(C)(=O)=O)[CH:1]=[CH2:2]
product: C#C[C@H:3]1[C@H](N/C=C\S(C)(=O)=O)[C@@H:1]1[CH3:2]
bonds: broken C3-H4; formed C1-C3, C2-H4
barrier: 72.7 ± 2.2 kcal/mol
reaction energy: +3.9 ± 0.9 kcal/mol

reactant: Fc1ccc(/[CH:1]=C/[NH:2]C(C(F)(F)F)[CH:3]=[CH2:4])cc1
product: Fc1ccc([C@H:1]2C=[N:2][C@@H](C(F)(F)F)[CH2:3][CH2:4]2)cc1
bonds: broken N2-H5; formed C1-C4, C3-H5
barrier: 65.7 ± 1.2 kcal/mol
reaction energy: -23.0 ± 1.2 kcal/mol

reactant: N#CC/[CH:1]=C\[NH:2][CH:3](C=[CH2:4])C(F)F
product: N#CC[CH:1](C=[NH:2])[CH2:4]/C=[CH:3]\C(F)F
bonds: broken N2-C3; formed C1-C4
barrier: 35.2 ± 0.8 kcal/mol
reaction energy: -7.7 ± 0.8 kcal/mol